Calculated reactions, lowest barriers found (gas phase, no zero-point energy; relative to separate molecules; products apart, ions in contact; closed-shell steps only)

reaction, barrier, reaction energy (eV)
C=CC(=C)CC1CC=C1C>>C[C@]12CC3=CC[C@H]1C[C@H]2C3,1.95 ± 0.02,-0.26 ± 0.02
C=CC(=C)CC1CC=C1C>>C=C=CCCCC(=C)C=C,4.48 ± 0.02,0.35 ± 0.02
CC1=N[C@H](N)C[C@@H](N)C1>>CC(=N)CC(N)CC=N,2.47 ± 0.03,0.58 ± 0.03
CC1=N[C@H](N)C[C@@H](N)C1>>C=C1C[C@H](N)C[C@@H](N)N1,2.93 ± 0.03,0.18 ± 0.03
CC1=N[C@H](N)C[C@@H](N)C1>>CC1=NC=CC(N)C1.N,3.06 ± 0.03,0.64 ± 0.03
CC1=N[C@H](N)C[C@@H](N)C1>>C[C@@]12C[C@@H](C[C@@H](N)N1)N2,3.21 ± 0.03,0.82 ± 0.03
CC1=N[C@H](N)C[C@@H](N)C1>>C=C(N)CC(C)/N=C/N,3.78 ± 0.03,0.32 ± 0.03
CC(C)(C=N)C(Cl)ON=S>>CC(C)(C=N)C=O.S=NCl,1.31 ± 0.03,0.39 ± 0.03
CC(C)(C=N)C(Cl)ON=S>>CC(C)(C=N)C(=O)Cl.N=S,1.49 ± 0.09,-0.70 ± 0.09
CC(C)(C=N)C(Cl)ON=S>>CC(C)(C=N)C(Cl)SN=O,1.79 ± 0.03,-0.34 ± 0.03
S=C1[C@H]2C[C@@]12Cl>>C=C(Cl)C=C=S,1.56 ± 0.02,-1.06 ± 0.02
S=C1[C@H]2C[C@@]12Cl>>C=CC1=C(Cl)S1,1.72 ± 0.02,0.20 ± 0.02
S=C1[C@H]2C[C@@]12Cl>>C=CC(Cl)=C=S,2.11 ± 0.02,-0.88 ± 0.02
S=C1[C@H]2C[C@@]12Cl>>S=C(Cl)C1=CC1,2.24 ± 0.02,0.18 ± 0.02
S=C1[C@H]2C[C@@]12Cl>>S=C1CC=C1Cl,2.74 ± 0.09,-0.95 ± 0.02
S=C1[C@H]2C[C@@]12Cl>>SC1=C2CC12Cl,2.92 ± 0.02,1.14 ± 0.02
S=C1[C@H]2C[C@@]12Cl>>S=CC1(Cl)C=C1,3.20 ± 0.02,0.25 ± 0.02
C1=NCSN=N1.NC1=C(Br)CN1>>N[C@]12NC[C@@]1(Br)N1C=NCSN12,0.51 ± 0.04,-0.72 ± 0.04
C1=NCSN=N1.NC1=C(Br)CN1>>N=C1NCC1(Br)N1C=NCSN1,0.91 ± 0.04,-1.47 ± 0.04
O=C1CCOC1Cl>>Cl[C@]12CCO[C@H]1O2,1.89 ± 0.02,0.90 ± 0.02
O=C1CCOC1Cl>>OC1=CC[O+]=C1.[Cl-],2.49 ± 0.02,1.39 ± 0.02
O=C1CCOC1Cl>>O=CC(=O)CCCl,2.59 ± 0.02,0.16 ± 0.02
O=C1CCOC1Cl>>C=CC(=O)C(O)Cl,3.31 ± 0.02,0.27 ± 0.02
O=C1CCOC1Cl>>OC1=CCOC1Cl,3.37 ± 0.02,0.41 ± 0.02
O=C1CCOC1Cl>>OC1=C(Cl)OCC1,3.65 ± 0.02,0.66 ± 0.02
CCN1C=C[C@H](C)O[C@H]1C>>C/C=C/C=N/CC.CC=O,1.60 ± 0.03,0.79 ± 0.03
CCN1C=C[C@H](C)O[C@H]1C>>C=C.C[C@H]1CC=N[C@H](C)O1,2.57 ± 0.03,0.79 ± 0.03
CCN1C=C[C@H](C)O[C@H]1C>>C[CH-]/[N+](=C\[C@@H]1O[C@H]1C)CC,2.96 ± 0.03,2.37 ± 0.03
COC(=O)C1(O)C[SiH2]1>>CO[SiH2]CC(O)=C=O,1.12 ± 0.02,-0.62 ± 0.02
COC(=O)C1(O)C[SiH2]1>>COC(=O)C(=[OH+])C[SiH2-],1.67 ± 0.09,1.49 ± 0.02
COC(=O)C1(O)C[SiH2]1>>CO[C@]1(O)[Si@H]2C[C@]21O,1.91 ± 0.02,1.28 ± 0.02
COC(=O)C1(O)C[SiH2]1>>COC(=O)C1([OH2+])C[SiH-]1,2.66 ± 0.03,2.08 ± 0.03
COC(=O)C1(O)C[SiH2]1>>COC(=O)C1=C[SiH2]1.O,3.03 ± 0.03,0.79 ± 0.02
COC(=O)C1(O)C[SiH2]1>>COC(=O)C(=O)[SiH2]C,3.36 ± 0.02,-0.84 ± 0.03
CCC1=C=CC(C)CC1>>CC1C=CC2(CC1)CC2,1.60 ± 0.09,-1.43 ± 0.02
CCC1=C=CC(C)CC1>>C/C=C\C#CCC.C=C,2.05 ± 0.02,0.68 ± 0.02
CCC1=C=CC(C)CC1>>C#CC(=C)CC.C=CC,2.14 ± 0.02,0.78 ± 0.02
CCC1=C=CC(C)CC1>>C=C=C(CC)C/C=C/C,2.40 ± 0.02,-0.27 ± 0.02
CCC1=C=CC(C)CC1>>C=CC(C)C=C=CCC,2.43 ± 0.02,-0.19 ± 0.02
CCC1=C=CC(C)CC1>>CC[C@]12C=C[C@H](CC1)C2,3.63 ± 0.02,-1.77 ± 0.02
NC1NC1=C(F)F>>[NH-]C(C=[NH2+])=C(F)F,0.92 ± 0.03,0.01 ± 0.09
NC1NC1=C(F)F>>FC1(F)[NH2+]C2N[C-]21,2.16 ± 0.02,2.10 ± 0.02
NC1NC1=C(F)F>>FC(F)=C1C=N1.N,2.21 ± 0.02,1.26 ± 0.02
OC1=CNC(Br)OC1=S>>Br.Oc1cncoc1=S,0.75 ± 0.03,0.20 ± 0.03
OC1=CNC(Br)OC1=S>>OC(=S)/C(O)=C\N=C\Br,1.54 ± 0.03,0.20 ± 0.03
OC1=CNC(Br)OC1=S>>N=CC(O)=C=S.O=CBr,2.23 ± 0.03,1.98 ± 0.03
OC1=CNC(Br)OC1=S>>O=C1CNC(Br)OC1=S,3.39 ± 0.03,0.32 ± 0.03
CC1(CF)NC1=S>>CC1(CF)SC1=N,1.09 ± 0.02,-0.57 ± 0.02
CC1(CF)NC1=S>>CC(CF)N=C=S,2.04 ± 0.02,-1.38 ± 0.02
CC1(CF)NC1=S>>CC1(CF)N=C1S,2.50 ± 0.02,0.17 ± 0.02
CC1(CF)NC1=S>>CC(=N)C(=S)CF,2.73 ± 0.02,-0.65 ± 0.02
CC1(CF)NC1=S>>CC(=S)C(=N)CF,2.78 ± 0.02,-0.65 ± 0.02